Calculated reactions (electronic energies, gas phase; closed-shell steps only)

reaction, barrier (kcal/mol)
C=C(O)CC#CN=O>>C=C(O)/C=C\C#[N+][O-],39.6 ± 0.6
C=C(O)CC#CN=O>>C=C=CN=O.C=C=O,51.4 ± 0.6
C=C(O)CC#CN=O>>C=C(O)C=C=C=NO,54.6 ± 0.7
C=C(O)CC#CN=O>>CC(=O)CC#CN=O,59.9 ± 0.6
CB(C)C1(C)CCON1>>CB(C)OCCC(C)=N,29.3 ± 2.1
CB(C)C1(C)CCON1>>CBC.CC1=CCON1,38.6 ± 0.6
CB(C)C1(C)CCON1>>CB(C)C(C)(N)CC=O,57.3 ± 2.1
CCC(C)N(C)C(=O)F>>C/N=C(/O)F.C=CCC,63.4 ± 0.6
CCC(C)N(C)C(=O)F>>C=CCC.CNC(=O)F,80.1 ± 0.6
CCC(C)N(C)C(=O)F>>C[C@H]1CC[C@@](O)(F)N1C,86.6 ± 0.6
CCC(C)N(C)C(=O)F>>CNC(C)CCC(=O)F,89.7 ± 0.6
CCC(C)N(C)C(=O)F>>C[C@H]1[C@H](C)[C@@](O)(F)N1C,98.5 ± 0.6
CCC(C)N(C)C(=O)F>>C=NC(C)CC.O=CF,102.3 ± 0.6